Substituent effects on [R]CC(=O)C[SiH3] ([1,3] hydrogen shift), calculated (gas phase, electronic energies; closed-shell steps only; lowest routes found; machine-learned potential)

R = 4-pyridyl: O=C(C[SiH3])Cc1ccncc1 → O/C(=C\[SiH3])Cc1ccncc1

| R | barrier (kJ/mol) | reaction energy (kJ/mol) |
|---|---|---|
| propargyl | 260 ± 2 | 39 ± 2 |
| 4-pyridyl | 261 ± 3 | 35 ± 3 |
| 2-hydroxyethyl | 259 ± 2 | 41 ± 2 |
| acetamido | 269 ± 3 | 46 ± 3 |
| H | 255 ± 2 | 35 ± 1 |
| cyanomethyl | 262 ± 2 | 39 ± 2 |